Calculated start, saddle point and product (gas phase, electronic energies; machine-learned potential, ±0.8 kcal/mol)

OCC#CSN=S → N#SSC#CCO ([1,2] shift of a group)

Start (Å)
O -2.317 0.270 1.282
C -1.125 1.000 1.071
C -0.281 0.438 0.016
C 0.424 -0.070 -0.828
S 1.307 -0.704 -2.104
N 2.505 -1.540 -1.272
S 3.575 -2.298 -2.169
H -2.083 -0.644 1.456
H -1.430 2.007 0.795
H -0.531 1.072 1.986

Saddle point (Å), 26.2 kcal/mol above the start
O -1.740 0.392 1.345
C -0.653 1.072 0.746
C -0.253 0.537 -0.544
C 0.058 -0.013 -1.605
S 0.521 -0.788 -2.941
N 1.499 -2.216 -0.250
S 2.927 -2.086 0.172
H -1.567 -0.551 1.281
H -0.967 2.110 0.626
H 0.223 1.075 1.405

Product (Å), -6.3 kcal/mol from the start
O -1.416 0.141 1.288
C -0.568 1.145 0.769
C 0.160 0.669 -0.411
C 0.744 0.251 -1.393
S 1.513 -0.785 -2.432
N 0.434 -2.144 0.191
S 1.163 -2.530 -1.023
H -0.938 -0.693 1.221
H -1.195 1.993 0.501
H 0.149 1.484 1.522

Changing bonds at start, saddle and product (Å; atoms numbered as listed): S5-N6 1.68, 3.20, 3.14; S5-S7 2.77, 4.14, 2.27


C=C([C@@H](C)CN)N(S)[C@@H](C)F → C/C=C(/C)N(S)C(C)F.C=N

Start (Å)
C -0.343 -2.000 -0.154
C -0.198 -0.785 0.383
C -1.358 0.150 0.606
C -1.374 0.802 1.985
C -1.364 1.248 -0.472
N -1.589 0.815 -1.843
N 1.101 -0.259 0.711
S 1.551 -0.730 2.310
C 2.184 -0.471 -0.235
C 1.827 -0.105 -1.654
F 3.201 0.379 0.171
H -1.323 -2.365 -0.424
H 0.501 -2.651 -0.332
H -2.270 -0.443 0.484
H -1.374 0.064 2.783
H -2.267 1.420 2.083
H -0.503 1.442 2.117
H -0.413 1.781 -0.421
H -2.141 1.971 -0.220
H -0.942 0.078 -2.091
H -2.518 0.426 -1.938
H 2.035 0.454 2.709
H 2.604 -1.479 -0.162
H 1.181 -0.851 -2.107
H 1.339 0.868 -1.681
H 2.750 -0.051 -2.227

Saddle point (Å), 47.5 kcal/mol above the start
C -0.411 -1.728 -0.581
C -0.218 -0.770 0.453
C -1.329 -0.023 0.856
C -1.254 1.042 1.911
C -1.555 0.997 -0.838
N -1.477 0.239 -1.946
N 1.074 -0.283 0.812
S 1.471 -0.827 2.400
C 2.165 -0.442 -0.144
C 1.900 0.298 -1.429
F 3.272 0.137 0.444
H -1.312 -2.323 -0.475
H 0.443 -2.309 -0.908
H -2.269 -0.562 0.800
H -1.216 0.607 2.909
H -2.128 1.692 1.856
H -0.361 1.650 1.777
H -0.732 1.684 -0.666
H -2.523 1.372 -0.517
H -0.791 -0.907 -1.499
H -2.392 -0.149 -2.163
H 1.964 0.332 2.858
H 2.425 -1.493 -0.300
H 1.024 -0.068 -1.956
H 1.757 1.351 -1.199
H 2.771 0.193 -2.073

Product (Å), 12.5 kcal/mol from the start
C -0.846 -1.856 0.310
C -0.121 -0.676 0.880
C -0.738 0.332 1.506
C -0.103 1.510 2.168
C -2.263 0.200 -2.316
N -1.503 -0.540 -3.017
N 1.301 -0.734 0.701
S 2.161 -1.806 1.670
C 2.042 0.177 -0.096
C 1.236 0.816 -1.196
F 2.590 1.222 0.685
H -1.910 -1.813 0.536
H -0.441 -2.778 0.730
H -1.821 0.274 1.548
H -0.542 1.664 3.153
H -0.271 2.426 1.597
H 0.970 1.383 2.272
H -1.900 0.556 -1.355
H -3.268 0.501 -2.613
H -0.713 -1.897 -0.772
H -1.964 -0.806 -3.886
H 2.364 -1.035 2.757
H 2.913 -0.352 -0.477
H 0.779 0.059 -1.833
H 0.455 1.443 -0.775
H 1.895 1.439 -1.796

Bond lengths, start to saddle to product (Å; atoms in order): C3-C5 1.54, 1.99, 4.12; N6-H20 1.01, 1.41, 2.74; C1-H20 2.90, 1.29, 1.09


C/C=C(C)\C(OC)=C(/O)Cl → CC/C(C)=C(/OC)C(=O)Cl ([1,5] hydrogen shift)

Start (Å)
C 0.888 2.151 0.018
C 1.415 0.751 -0.021
C 0.704 -0.380 0.127
C 1.331 -1.737 -0.043
C -0.738 -0.396 0.453
O -1.546 -1.208 -0.304
C -1.749 -0.706 -1.619
C -1.243 0.209 1.539
O -0.528 0.897 2.459
Cl -2.904 0.146 1.939
H 1.226 2.695 -0.865
H -0.198 2.174 0.048
H 1.264 2.699 0.884
H 2.476 0.643 -0.219
H 0.825 -2.293 -0.832
H 1.236 -2.324 0.870
H 2.385 -1.647 -0.300
H -2.317 -1.460 -2.155
H -2.311 0.228 -1.589
H -0.796 -0.536 -2.126
H 0.402 0.803 2.218

Saddle point (Å), 23.3 kcal/mol above the start
C 1.209 2.173 0.116
C 1.491 0.735 0.537
C 0.681 -0.332 0.107
C 1.275 -1.613 -0.398
C -0.714 -0.311 0.327
O -1.492 -1.319 -0.184
C -2.187 -0.925 -1.360
C -1.151 0.398 1.446
O -0.418 1.201 2.102
Cl -2.697 0.003 2.118
H 1.816 2.421 -0.754
H 0.161 2.303 -0.147
H 1.445 2.883 0.907
H 2.548 0.498 0.600
H 1.062 -1.711 -1.464
H 0.841 -2.482 0.093
H 2.354 -1.607 -0.270
H -2.750 -1.791 -1.694
H -2.871 -0.103 -1.146
H -1.487 -0.619 -2.140
H 0.707 0.914 1.688

Product (Å), -18.0 kcal/mol from the start
C 1.526 2.023 -0.152
C 1.477 0.807 0.774
C 0.607 -0.282 0.214
C 1.288 -1.232 -0.722
C -0.695 -0.448 0.516
O -1.397 -1.521 0.041
C -2.403 -1.163 -0.902
C -1.397 0.451 1.466
O -1.134 1.586 1.705
Cl -2.745 -0.347 2.323
H 1.849 1.744 -1.155
H 0.541 2.479 -0.221
H 2.223 2.767 0.230
H 2.483 0.398 0.889
H 1.860 -0.673 -1.463
H 0.587 -1.889 -1.226
H 2.000 -1.845 -0.166
H -2.910 -2.082 -1.176
H -3.124 -0.469 -0.466
H -1.949 -0.709 -1.786
H 1.135 1.120 1.756

Bond lengths, start to saddle to product (Å; atoms in order): O9-H21 0.97, 1.23, 2.32; C2-H21 2.46, 1.40, 1.09